Isomers by computed energy, kcal/mol (gas phase, electronic energies; best shapes found; ±0.6 kcal/mol)

| isomer | energy |
|---|---|
| C[Si](N)(Br)/C=C\SN | 0.0 |
| NS/C=C\C[SiH](N)Br | 10.4 |
| N[C@@H](C=S)[Si@@H](N)CBr | 36.4 |
| NS/C=C\[SiH](N)CBr | 42.4 |
| N=[S+][CH-]C[SiH](N)CBr | 60.5 |
| NSC[C@@H]1N[Si@@H]1CBr | 74.5 |

---

| isomer | energy |
|---|---|
| C[C@H]1O[C@H](C)[Si@H](C)O1 | 0.0 |
| CC[Si@H]1CO[C@@H](C)O1 | 4.6 |
| C[C@@H]1OC[SiH2][C@@H](C)O1 | 47.0 |
| C=COC[SiH2]C(C)O | 62.9 |
| C=COC(C)[SiH2]CO | 64.7 |
| C[C@@H]1OC[SiH-][C@@H](C)[OH+]1 | 113.4 |

---

| isomer | energy |
|---|---|
| CC[C@@]1(C)CCCC[C@@H]1N | 0.0 |
| CCC(C)CCCCC=N | 16.9 |
| C=C(CC)CCCCCN | 22.1 |

---

| isomer | energy |
|---|---|
| CC1=C(C#N)COC1C | 0.0 |
| C=C(C#N)C(C)(C)C=O | 5.2 |
| C[C@@]1(C#N)C[C@@]1(C)C=O | 7.8 |
| C=C1[C]NC(=O)C1(C)C | 24.4 |